Easiest reactions found, calculated (gas phase, no zero-point energy; products apart; ±0.4 kcal/mol)

product, reaction energy, barrier (kcal/mol)

NC(=O)/C=C/Cl
N=C(O)/C=C/Cl	10.8	45.3  ([1,3] hydrogen shift)
NC1=CC(Cl)O1	36.4	53.1  (ring closure (ring of 4))
NC(Cl)C=C=O	18.1	57.6  ([1,3] shift of a group)
NC(O)=C=CCl	39.0	66.9  ([1,3] hydrogen shift)
C=CCl.N=C=O	17.6	78.3  (loss of isocyanic acid)
C#CC(N)=O.Cl	34.4	81.6  (loss of hydrogen chloride)
O=C1NC1CCl	34.2	83.7